Calculated reaction path (gas phase, no zero-point energy; from a machine-learned potential, ±3 kJ/mol)

COC[N+]#CCC1CN1 → C=O.C[N+]#CCC1CN1 (loss of formaldehyde)

20
reactant, positions in Å
C 1.601 -0.715 1.837
N 1.176 0.284 2.830
C 0.275 -0.802 2.485
C -1.019 -0.551 1.732
C -0.842 0.203 0.502
N -0.715 0.777 -0.483
H 1.655 -0.418 0.796
H 2.389 -1.375 2.163
H 0.920 1.162 2.392
H 0.130 -1.523 3.277
H -1.738 -0.001 2.345
H -1.488 -1.492 1.434
C -0.731 1.411 -1.858
O -1.083 0.492 -2.776
C -0.010 -0.352 -3.219
H 0.270 1.829 -1.977
H -1.489 2.184 -1.784
H 0.784 0.248 -3.661
H -0.437 -1.008 -3.966
H 0.381 -0.942 -2.390

20
transition state, 244 kJ/mol above the reactant
C 1.904 -1.397 1.729
N 1.469 -0.260 2.560
C 0.544 -1.356 2.300
C -0.689 -1.162 1.441
C -0.423 -0.419 0.211
N -0.213 0.183 -0.752
H 2.017 -1.235 0.665
H 2.650 -2.031 2.182
H 1.266 0.543 1.974
H 0.330 -1.962 3.171
H -1.457 -0.617 1.991
H -1.112 -2.126 1.153
C -1.576 2.613 -1.617
O -1.586 1.782 -2.502
C -0.017 0.259 -3.022
H -0.810 2.597 -0.834
H -2.341 3.394 -1.592
H 0.031 1.129 -3.653
H -0.859 -0.406 -3.126
H 0.899 -0.115 -2.602

20
product, -22 kJ/mol relative to the reactant
C 1.430 -1.322 1.209
N 0.743 -0.161 1.797
C 0.037 -1.427 1.683
C -1.129 -1.598 0.725
C -0.883 -0.978 -0.566
N -0.682 -0.476 -1.573
H 1.613 -1.322 0.141
H 2.225 -1.742 1.806
H 0.466 0.493 1.070
H -0.161 -1.918 2.626
H -2.036 -1.137 1.123
H -1.339 -2.654 0.542
C 0.318 3.098 0.296
O 0.045 2.056 -0.262
C -0.423 0.213 -2.804
H 0.644 3.114 1.344
H 0.245 4.057 -0.227
H -0.362 1.269 -2.566
H -1.240 0.002 -3.486
H 0.517 -0.157 -3.201

Changing bonds at start, saddle and product (Å; atoms numbered as listed): N6–C13 1.51, 2.92, 4.16; O14–C15 1.43, 2.25, 3.17; N6–C15 3.04, 2.28, 1.43


C=C(C=O)C(C)Br → C/C=C(/C=O)CBr ([1,3] shift of a group)

14
reactant, positions in Å
C 0.128 -1.307 -0.933
C -0.560 -0.415 -0.213
C -2.015 -0.640 -0.044
O -2.718 0.019 0.686
C 0.026 0.777 0.468
C 1.518 0.730 0.703
Br -0.401 2.354 -0.632
H -0.385 -2.140 -1.394
H 1.194 -1.234 -1.085
H -2.425 -1.483 -0.628
H -0.524 0.966 1.386
H 1.844 1.621 1.233
H 2.066 0.675 -0.235
H 1.763 -0.145 1.306

14
transition state, 193 kJ/mol above the reactant
C 0.065 -0.884 -1.228
C -0.547 -0.516 -0.051
C -1.995 -0.791 0.113
O -2.640 -0.434 1.070
C 0.043 0.421 0.800
C 1.493 0.650 0.980
Br -0.032 1.871 -1.655
H -0.490 -1.429 -1.980
H 1.115 -0.726 -1.409
H -2.459 -1.362 -0.710
H -0.629 0.882 1.517
H 1.696 1.693 1.207
H 2.084 0.348 0.121
H 1.807 0.056 1.846

14
product, +5 kJ/mol relative to the reactant
C 0.059 -0.494 -1.371
C -0.576 -0.241 -0.052
C -2.040 -0.482 0.027
O -2.699 -0.387 1.037
C 0.070 0.199 1.037
C 1.511 0.556 1.142
Br -0.087 1.081 -2.534
H -0.442 -1.286 -1.920
H 1.118 -0.709 -1.307
H -2.517 -0.772 -0.926
H -0.538 0.327 1.927
H 1.608 1.616 1.378
H 2.065 0.365 0.226
H 1.981 0.007 1.958

Bond lengths, start to saddle to product (Å; atoms in order): C5–Br7 1.97, 2.85, 3.68; C1–Br7 3.71, 2.79, 1.96